Lowest calculated barriers found (gas phase, electronic energies; products apart; closed-shell steps only; machine-learned potential)

CS(=O)C(O)CC(=O)CF
1. C=C(O)CF.CS(=O)C=O; ΔE = 32.7 ± 0.7 kcal/mol; Ea = 38.8 ± 0.7 kcal/mol
2. CSO.O=CC/C(O)=C\F; ΔE = 24.0 ± 0.7 kcal/mol; Ea = 39.7 ± 0.7 kcal/mol
3. [CH2-][S+]1OC(O)(CF)CC1O; ΔE = 19.0 ± 0.7 kcal/mol; Ea = 40.6 ± 0.7 kcal/mol
4. CS(=O)C(O)C/C(O)=C/F; ΔE = 9.2 ± 0.7 kcal/mol; Ea = 51.5 ± 0.7 kcal/mol
5. [CH2-][S+](O)C(O)CC(=O)CF; ΔE = 30.5 ± 0.7 kcal/mol; Ea = 51.9 ± 0.7 kcal/mol  ([1,3] hydrogen shift)
6. C[S+]1OC(O)(CF)C[C-]1O; ΔE = 47.7 ± 0.7 kcal/mol; Ea = 56.4 ± 0.7 kcal/mol

---

CCNC(C)(F)S
1. CCNC(C)=S.F; ΔE = -3.3 ± 0.5 kcal/mol; Ea = 26.5 ± 0.5 kcal/mol  (loss of hydrogen fluoride)
2. CC[NH2+]C(C)(F)[S-]; ΔE = 17.4 ± 0.5 kcal/mol; Ea = 30.4 ± 0.5 kcal/mol  ([1,3] hydrogen shift)
3. CC/N=C(/C)F.S; ΔE = 10.4 ± 0.5 kcal/mol; Ea = 40.9 ± 0.5 kcal/mol  (loss of hydrogen sulfide)
4. CC/N=C(\C)S.F; ΔE = 9.9 ± 0.5 kcal/mol; Ea = 43.5 ± 0.5 kcal/mol  (loss of hydrogen fluoride)

---

NCCC(=O)CC(O)C1CCC1
1. C=C(O)CC(O)C1CCC1.C=N; ΔE = 32.1 ± 0.8 kcal/mol; Ea = 49.8 ± 0.8 kcal/mol
2. NCCC(=O)CC=C1CCC1.O; ΔE = 15.2 ± 0.8 kcal/mol; Ea = 77.1 ± 0.8 kcal/mol  (loss of water)
3. CC(=O)CCN.O=CC1CCC1; ΔE = 14.7 ± 0.8 kcal/mol; Ea = 88.5 ± 0.8 kcal/mol

---

CCC1=CCCC1O
1. CCC1=CCC=C1.O; ΔE = 9.1 ± 0.3 kcal/mol; Ea = 65.2 ± 0.3 kcal/mol  (loss of water)
2. CC[C@]12CCC[C@H]1O2; ΔE = 7.5 ± 0.3 kcal/mol; Ea = 68.9 ± 0.3 kcal/mol
3. CC/C=C(\C=O)CC; ΔE = 6.2 ± 0.3 kcal/mol; Ea = 85.8 ± 0.3 kcal/mol
4. CC/C=C/CCC=O; ΔE = 9.4 ± 0.3 kcal/mol; Ea = 86.8 ± 0.3 kcal/mol

---

CP(C)CC(=O)CC(O)S(C)=O
1. CP(C)CC(=O)/C=C/O.CSO; ΔE = 17.4 ± 0.9 kcal/mol; Ea = 27.7 ± 0.8 kcal/mol
2. [CH2-][S+](O)C(O)CC(=O)CP(C)C; ΔE = 30.6 ± 0.8 kcal/mol; Ea = 53.0 ± 0.8 kcal/mol  ([1,3] hydrogen shift)
3. CP(C)CC(=O)/C=C/O.C[SH]=O; ΔE = 29.6 ± 0.8 kcal/mol; Ea = 59.7 ± 0.9 kcal/mol

---

CN(C)CC(=O)CCO
1. C=C(O)CN(C)C.C=O; ΔE = 28.3 ± 0.6 kcal/mol; Ea = 42.3 ± 0.6 kcal/mol  (loss of formaldehyde)
2. C=CC(=O)CN(C)C.O; ΔE = 13.9 ± 0.6 kcal/mol; Ea = 64.9 ± 0.6 kcal/mol  (loss of water)
3. C=C(O)CCO.C=NC; ΔE = 24.9 ± 0.6 kcal/mol; Ea = 66.3 ± 0.6 kcal/mol
4. CN(C)/C=C(/O)CCO; ΔE = 12.4 ± 0.6 kcal/mol; Ea = 68.7 ± 0.6 kcal/mol  ([1,3] hydrogen shift)
5. CN(C)C/C(O)=C/CO; ΔE = 11.5 ± 0.6 kcal/mol; Ea = 74.3 ± 0.6 kcal/mol  ([1,3] hydrogen shift)
6. CN(C)C.O=C1CCO1; ΔE = 14.3 ± 0.6 kcal/mol; Ea = 89.0 ± 0.7 kcal/mol
7. C=O.CC(=O)CN(C)C; ΔE = 20.6 ± 0.6 kcal/mol; Ea = 95.2 ± 0.6 kcal/mol  (loss of formaldehyde)

---

CC(=O)CC(O)C(C)C
1. CC(C)[C@H]1C[C@](C)(O)O1; ΔE = 12.8 ± 0.4 kcal/mol; Ea = 51.9 ± 0.4 kcal/mol
2. C=C(O)CC(O)C(C)C; ΔE = 12.2 ± 0.4 kcal/mol; Ea = 68.9 ± 0.4 kcal/mol  ([1,3] hydrogen shift)
3. C/C(O)=C/C(O)C(C)C; ΔE = 9.7 ± 0.4 kcal/mol; Ea = 72.0 ± 0.4 kcal/mol  ([1,3] hydrogen shift)
4. CC(=O)CC=O.CCC; ΔE = 19.0 ± 0.4 kcal/mol; Ea = 92.0 ± 0.4 kcal/mol
5. CC(C)=O.CC(C)C=O; ΔE = 15.5 ± 0.4 kcal/mol; Ea = 92.7 ± 0.4 kcal/mol  (loss of acetone)
6. C.CC(C)C(O)C=C=O; ΔE = 27.9 ± 0.4 kcal/mol; Ea = 93.7 ± 0.4 kcal/mol  (loss of methane)

---

C/C=C1/CCC(O)N1
1. C/C=C(\N)CCC=O; ΔE = 5.4 ± 0.6 kcal/mol; Ea = 42.4 ± 0.6 kcal/mol
2. CCC(=N)CCC=O; ΔE = 2.3 ± 0.6 kcal/mol; Ea = 47.0 ± 0.6 kcal/mol
3. C/C=C1/CCC=N1.O; ΔE = 10.2 ± 0.6 kcal/mol; Ea = 53.4 ± 0.6 kcal/mol  (loss of water)
4. C/C=C(/CC)NC=O; ΔE = -4.2 ± 0.6 kcal/mol; Ea = 89.5 ± 0.6 kcal/mol
5. C/C=C(CC)\N=C/O; ΔE = 5.6 ± 0.6 kcal/mol; Ea = 100.4 ± 0.6 kcal/mol